Calculated reactions and barriers (electronic energies, gas phase; relative to separate molecules; products apart, ions in contact; closed-shell steps only; from a machine-learned potential)

reactant: CNC(/C(C)=C\[PH2:2])=[O:1]
product: CN/C(=C(\C)C=[PH:2])[OH:1]
bonds: broken P2–H3; formed O1–H3
barrier: 31.4 ± 0.6 kcal/mol
reaction energy: 17.0 ± 0.6 kcal/mol

reactant: CNC(/C(C)=[CH:2]\[PH2:3])=[O:1]
product: CNC1=C(C)[CH2:2][PH:3][O:1]1
bonds: broken P3–H4; formed O1–P3, C2–H4
barrier: 49.7 ± 0.6 kcal/mol
reaction energy: -1.4 ± 0.6 kcal/mol

reactant: C[NH:1][C:2](=O)/[C:3](C)=C\P
product: C/[CH:3]=C/P.C[N:1]=[C:2]=O
bonds: broken N1–H4, C2–C3; formed C3–H4
barrier: 77.2 ± 0.7 kcal/mol
reaction energy: 21.3 ± 0.6 kcal/mol


reactant: C#CC(C=O)=[O:4].CC1[S:1][C:2]1(C)[CH3:3]
product: C#CC(C=O)=[OH+:4].CC([S-:1])[C:2](C)=[CH2:3]
bonds: broken S1–C2, C3–H5; formed H5–O4
barrier: 51.9 ± 2.2 kcal/mol
reaction energy: 36.8 ± 2.2 kcal/mol

reactant: CC1SC1(C)[CH3:1].O=CC(C#[CH:2])=[O:3]
product: C[C@H]1S[C@]1(C)[CH2:1][CH:2]=C=C(C=O)[OH:3]
bonds: broken C1–H4; formed C1–C2, H4–O3
barrier: 67.0 ± 0.9 kcal/mol
reaction energy: -22.9 ± 0.8 kcal/mol


reactant: CCN[CH2:1][C@@H:2]([C@H](C)O)[Br:3]
product: CCN/[CH:1]=[CH:2]/C(C)O.[BrH:3]
bonds: broken C1–H4, C2–Br3; formed Br3–H4
barrier: 55.2 ± 0.6 kcal/mol
reaction energy: 19.7 ± 0.7 kcal/mol

reactant: CCNC[C@H:1]([Br:2])[C@H:3](C)O
product: CCNC/[CH:1]=[C:3](\C)O.[BrH:2]
bonds: broken C1–Br2, C3–H4; formed Br2–H4
barrier: 56.7 ± 0.7 kcal/mol
reaction energy: 21.2 ± 0.6 kcal/mol

reactant: CCNC[C@H](Br)[C@H:1]([CH3:2])[OH:3]
product: CCNCC(Br)[CH:1]=[CH2:2].[OH2:3]
bonds: broken C1–O3, C2–H4; formed O3–H4
barrier: 76.1 ± 0.6 kcal/mol
reaction energy: 18.1 ± 0.6 kcal/mol

reactant: CCNC[C@H:1](Br)[C@H:2](C)[OH:3]
product: CCNC[CH2:1]Br.C[CH:2]=[O:3]
bonds: broken C1–C2, O3–H4; formed C1–H4
barrier: 94.7 ± 0.6 kcal/mol
reaction energy: 17.5 ± 0.6 kcal/mol


reactant: F/[CH:1]=C1\C=N[CH2:2]C1
product: F[CH2:1]C1=CN=[CH:2]C1
bonds: broken C2–H3; formed C1–H3
barrier: 76.0 ± 0.6 kcal/mol
reaction energy: -1.8 ± 0.5 kcal/mol

reactant: F/C=[C:1]1/CCN=[CH:2]1
product: F/C=[CH:1]/CC[N+]#[C-:2]
bonds: broken C1–C2, C2–H3; formed C1–H3
barrier: 84.5 ± 0.5 kcal/mol
reaction energy: 19.0 ± 0.5 kcal/mol

reactant: F/[CH:1]=[C:2]1/C[CH2:4]N=[CH:3]1
product: F[C@@H:1]1[C@H:2]2C[CH:4]=N[C@@H:3]12
bonds: broken C4–H5; formed C1–C3, C2–H5
barrier: 89.1 ± 0.5 kcal/mol
reaction energy: 10.5 ± 0.5 kcal/mol

reactant: F/C=[C:1]1\C=N[CH2:2][CH2:3]1
product: FC=[C:1]=C/N=[CH:2]\[CH3:3]
bonds: broken C1–C3, C2–H4; formed C3–H4
barrier: 104.2 ± 0.5 kcal/mol
reaction energy: 36.0 ± 0.5 kcal/mol


reactant: OC1CCC(=[CH2:1])[N:2]([CH2:3][OH:4])C1
product: OC1CCC([CH3:1])=[N:2]C1.[CH2:3]=[O:4]
bonds: broken N2–C3, O4–H5; formed C1–H5
barrier: 31.3 ± 0.7 kcal/mol
reaction energy: 12.9 ± 0.7 kcal/mol

reactant: C=C1[CH2:1]CC(O)C[N:2]1CO
product: C=C1[CH-:1]CC(O)C[NH+:2]1CO
bonds: broken C1–H3; formed N2–H3
barrier: 77.8 ± 0.7 kcal/mol
reaction energy: 53.2 ± 0.7 kcal/mol

reactant: OC1CC[C:2](=[CH2:1])N(C[OH:3])C1
product: O[C@H]1CC[C@@H:2]2N(C1)C[O:3][CH2:1]2
bonds: broken O3–H4; formed C1–O3, C2–H4
barrier: 84.5 ± 0.8 kcal/mol
reaction energy: -4.6 ± 0.7 kcal/mol


reactant: CC[C@@H](Cl)[C@@:1](C)([OH:2])[NH:3]C
product: CCC(Cl)[C:1](C)=[O:2].C[NH2:3]
bonds: broken C1–N3, O2–H4; formed N3–H4
barrier: 37.2 ± 0.6 kcal/mol
reaction energy: 12.9 ± 0.6 kcal/mol

reactant: CC[C@@H](Cl)[C@@:1](C)([OH:2])[NH:3]C
product: CCC(Cl)/[C:1](C)=[N:3]\C.[OH2:2]
bonds: broken C1–O2, N3–H4; formed O2–H4
barrier: 54.2 ± 0.6 kcal/mol
reaction energy: 13.8 ± 0.6 kcal/mol

reactant: CN[C@](C)(O)[C@@H:2]([CH2:1]C)[Cl:3]
product: CNC(C)(O)/[CH:2]=[CH:1]/C.[ClH:3]
bonds: broken C1–H4, C2–Cl3; formed Cl3–H4
barrier: 54.3 ± 0.6 kcal/mol
reaction energy: 20.5 ± 0.6 kcal/mol

reactant: CC[C@H:1]([C@@](C)(O)[NH:3]C)[Cl:2]
product: CC[CH:1]1C(C)(O)[NH+:3]1C.[Cl-:2]
bonds: broken C1–Cl2; formed C1–N3
barrier: 57.0 ± 0.7 kcal/mol
reaction energy: 15.9 ± 0.6 kcal/mol


reactant: O=[C:3]([CH:2](C=[CH2:1])CBr)[OH:4]
product: BrC/[CH:2]=C/[CH3:1].O=[C:3]=[O:4]
bonds: broken C2–C3, O4–H5; formed C1–H5
barrier: 42.0 ± 0.6 kcal/mol
reaction energy: -8.8 ± 0.6 kcal/mol

reactant: C=C[CH:1]([CH2:2][Br:3])[C:4](=O)O
product: C=C[CH:1]([CH2:2][C:4](=O)O)[Br:3]
bonds: broken C1–C4, C2–Br3; formed C1–Br3, C2–C4
barrier: 72.1 ± 0.6 kcal/mol
reaction energy: -2.0 ± 0.6 kcal/mol

reactant: C=C[CH:1](CBr)[C:2](=O)[OH:3]
product: C=C[CH2:1]CBr.O=[C:2]=[O:3]
bonds: broken C1–C2, O3–H4; formed C1–H4
barrier: 74.3 ± 0.6 kcal/mol
reaction energy: -6.4 ± 0.6 kcal/mol

reactant: O=C(C(CBr)[CH:2]=[CH2:1])[OH:3]
product: O=C1C(CBr)[CH2:2][CH2:1][O:3]1
bonds: broken O3–H4; formed C1–O3, C2–H4
barrier: 75.0 ± 0.6 kcal/mol
reaction energy: -8.8 ± 0.6 kcal/mol

reactant: OC([CH:3](CBr)[CH:2]=[CH2:1])=[O:4]
product: OC(=[CH:3]CBr)[OH:4].[CH:1]#[CH:2]
bonds: broken C1–H5, C2–C3; formed O4–H5
barrier: 80.0 ± 0.6 kcal/mol
reaction energy: 61.0 ± 0.6 kcal/mol


reactant: FC/[CH:1]=N/C=[S:2]
product: FC[CH:1]1N=C[S:2]1
bonds: formed C1–S2
barrier: 19.4 ± 0.5 kcal/mol
reaction energy: -0.9 ± 0.4 kcal/mol

reactant: F[CH2:1]/C=[N:2]/C=S
product: F/[CH:1]=C/[NH:2]C=S
bonds: broken C1–H3; formed N2–H3
barrier: 66.9 ± 0.4 kcal/mol
reaction energy: -6.8 ± 0.4 kcal/mol

reactant: S=C/N=[CH:3]/[CH2:2][F:1]
product: S=CN=[C:3]=[CH2:2].[FH:1]
bonds: broken F1–C2, C3–H4; formed F1–H4
barrier: 82.2 ± 0.4 kcal/mol
reaction energy: 17.6 ± 0.4 kcal/mol


reactant: Cl[C:1]12[CH2:2][P:3]1[S:4]2.N/C(CO)=[CH:5]\O
product: [NH2+]=C(CO)[CH:5](O)[P:3]([C:1](Cl)=[CH2:2])[S-:4]
bonds: broken C1–S4, C2–P3; formed P3–C5
barrier: 26.2 ± 2.1 kcal/mol
reaction energy: -31.7 ± 0.8 kcal/mol


reactant: CC1[N:1]=[C:2]1CC(=O)C[NH2:3]
product: C[C@H]1[NH:1][C@@:2]12CC(=O)C[NH:3]2
bonds: broken N3–H4; formed N1–H4, C2–N3
barrier: 39.6 ± 0.7 kcal/mol
reaction energy: -18.4 ± 0.6 kcal/mol

reactant: C[CH:1]1N=[C:2]1CC(=O)CN
product: C/[CH:1]=N\[C:2]CC(=O)CN
bonds: broken C1–C2
barrier: 51.0 ± 0.7 kcal/mol
reaction energy: 12.0 ± 0.6 kcal/mol

reactant: CC1N=C1[CH2:1]C(CN)=[O:2]
product: CC1N=C1/[CH:1]=C(/CN)[OH:2]
bonds: broken C1–H3; formed O2–H3
barrier: 63.6 ± 0.7 kcal/mol
reaction energy: -0.7 ± 0.6 kcal/mol

reactant: CC1N=C1CC(=[O:1])[CH2:2]N
product: CC1N=C1C/C([OH:1])=[CH:2]\N
bonds: broken C2–H3; formed O1–H3
barrier: 68.5 ± 0.7 kcal/mol
reaction energy: 9.4 ± 0.6 kcal/mol

reactant: C[CH:1]1N=[C:2]1CC(=O)C[NH2:3]
product: C[CH2:1]/N=[C:2]1/CC(=O)C[NH:3]1
bonds: broken C1–C2, N3–H4; formed C1–H4, C2–N3
barrier: 73.5 ± 0.7 kcal/mol
reaction energy: -37.4 ± 0.6 kcal/mol

reactant: C[CH:1]1N=C1[CH2:2][C:3](=O)CN
product: C[C:1]1=NC1=[CH2:2].NC[CH:3]=O
bonds: broken C1–H4, C2–C3; formed C3–H4
barrier: 79.7 ± 0.7 kcal/mol
reaction energy: 34.3 ± 0.6 kcal/mol


reactant: CC[Si@:1]1(C)C[C@@:2]1(Cl)[NH:3][OH:4]
product: CC[Si:1](C)(C[C:2](Cl)=[NH:3])[OH:4]
bonds: broken Si1–C2, N3–O4; formed Si1–O4
barrier: 26.4 ± 0.7 kcal/mol
reaction energy: -97.9 ± 0.6 kcal/mol

reactant: CC[Si@]1(C)[CH2:1][C@@:2]1(Cl)[NH:3]O
product: CC[Si](C)([CH3:1])/[C:2](Cl)=[N:3]/O
bonds: broken C1–C2, N3–H4; formed C1–H4
barrier: 45.5 ± 2.1 kcal/mol
reaction energy: -32.6 ± 0.6 kcal/mol


reactant: CC[N:1]1C=C[C:2]1(N)O
product: CC/[N:1]=C/C=[C:2](\N)O
bonds: broken N1–C2
barrier: 14.5 ± 0.6 kcal/mol
reaction energy: -29.7 ± 0.6 kcal/mol

reactant: CCN1C=C[C:1]1([NH2:2])[OH:3]
product: CCN1C=C[C:1]1=[O:3].[NH3:2]
bonds: broken C1–N2, O3–H4; formed N2–H4
barrier: 37.0 ± 0.6 kcal/mol
reaction energy: 3.2 ± 0.6 kcal/mol

reactant: CCN1C=[CH:1][C:2]1(N)[OH:3]
product: CCN(C=[CH2:1])[C:2](N)=[O:3]
bonds: broken C1–C2, O3–H4; formed C1–H4
barrier: 45.1 ± 0.6 kcal/mol
reaction energy: -43.7 ± 0.6 kcal/mol

reactant: CCN1C=C[C:1]1([NH2:2])[OH:3]
product: CCN1C=C[C:1]1=[NH:2].[OH2:3]
bonds: broken C1–O3, N2–H4; formed O3–H4
barrier: 56.4 ± 0.6 kcal/mol
reaction energy: 11.5 ± 0.6 kcal/mol